Lowest calculated barriers found (gas phase, electronic energies; products apart, ions in contact; closed-shell steps only; from a machine-learned potential)

reactant: Sc1cccc(COc2ccccc2)c1
product: S=C1C=C(COc2ccccc2)C=CC1
barrier: 2.84 ± 0.05 eV
reaction energy: 1.01 ± 0.05 eV

reactant: CCC(C)(N)Br
product: CCC(C)=[NH2+].[Br-]
barrier: 0.73 ± 0.02 eV
reaction energy: 0.29 ± 0.02 eV

reactant: CCC(C)(N)Br
product: CC(C)(N)CBr
barrier: 2.48 ± 0.02 eV
reaction energy: 0.21 ± 0.02 eV

reactant: CCC(C)(N)Br
product: Br.C=C(N)CC
barrier: 3.29 ± 0.02 eV
reaction energy: 1.03 ± 0.02 eV